Lowest calculated barriers found (gas phase, no zero-point energy; reactants and products apart; closed-shell steps only)

reaction, barrier, reaction energy (kcal/mol)
C=C(CCNC)OC -> C=CC(=C)OC.CN | 61.3 ± 0.6 | 16.4 ± 0.6
C1C[C@@H]2C[C@H]1CN2 -> NCC1CC=CC1 | 70.3 ± 0.5 | 6.0 ± 0.5
C1C[C@@H]2C[C@H]1CN2 -> [CH-]1[C@@H]2CC[C@H]1[NH2+]C2 | 74.6 ± 0.5 | 68.6 ± 0.5
C1C[C@@H]2C[C@H]1CN2 -> CCC1CC=NC1 | 99.0 ± 0.5 | 1.7 ± 0.5
C1C[C@@H]2C[C@H]1CN2 -> CC1CCC=NC1 | 101.3 ± 0.5 | 0.1 ± 0.5
C1C[C@@H]2C[C@H]1CN2 -> C=NC1CCCC1 | 110.7 ± 0.5 | 8.1 ± 0.5
C1C[C@@H]2C[C@H]1CN2 -> C1C[C@H]2CC[C@@H]1N2 | 114.9 ± 0.5 | -2.5 ± 0.5
CC(O)OC(=S)C(C)C -> CC(C)C(=O)S.CC=O | 20.9 ± 0.6 | 12.1 ± 0.6
CC(O)OC(=S)C(C)C -> CC(C)C(O)=S.CC=O | 45.2 ± 0.6 | 14.5 ± 0.6
CC(O)OC(=S)C(C)C -> CC(=O)O.CC(C)C=S | 62.0 ± 0.6 | 6.8 ± 0.6
CC(O)OC(=S)C(C)C -> C=CO.CC(C)C(O)=S | 62.0 ± 0.6 | 23.8 ± 0.6
CC(O)OC(=S)C(C)C -> CC(C)=C=S.CC(O)O | 85.8 ± 0.6 | 33.9 ± 0.6
C/C=C(\O)N/C(C)=N/S -> CC(=N)NS.CC=C=O | 21.7 ± 0.7 | 20.8 ± 0.6
C/C=C(\O)N/C(C)=N/S -> C/C=C(\O)N/C(C)=[NH+]/[S-] | 52.0 ± 0.6 | 8.4 ± 0.6
C/C=C(\O)N/C(C)=N/S -> CC=C=N/C(C)=N/S.O | 65.8 ± 0.6 | 30.1 ± 0.6
C=C(C)CCC(C)ON -> C=CCCC(=C)C.NO | 70.1 ± 0.6 | 20.2 ± 0.6
C/C(N)=N/CS.O=NC1CCC1 -> CC(=N)N(CS)N(O)C1CCC1 | 29.1 ± 0.8 | -7.2 ± 0.8
C/C(N)=N/CS.O=NC1CCC1 -> CCC(CN/C(C)=N\CS)N=O | 87.8 ± 2.2 | -16.5 ± 0.8
C=CC1=C(C)C(C)(OC)N1C -> C=CC(=N\C)/C(C)=C(\C)OC | 25.0 ± 0.8 | -8.1 ± 0.8
C=CC1=C(C)C(C)(OC)N1C -> CO[C@@]1(C)N(C)C2=CC[C@@]21C | 55.8 ± 0.8 | 31.5 ± 0.8
C=CC1=C(C)C(C)(OC)N1C -> C=NC(C)(OC)C(C)=C=CC | 60.0 ± 0.8 | 2.0 ± 0.8
C=C(CC)NC(C)(C)C(C)C -> CC(C)=C(C)C.CCC(C)=N | 53.7 ± 0.8 | 11.2 ± 0.8
C=C(CC)NC(C)(C)C(C)C -> C=C(CC)N=C(C)C.CCC | 100.8 ± 0.8 | 13.6 ± 0.8
C=C(CC)NC(C)(C)C(C)C -> C=C(C)NC(=C)CC.CCC | 110.7 ± 2.1 | 18.7 ± 0.8
CNCC(C)PO -> C=CCNC.OP | 59.4 ± 0.5 | 32.5 ± 0.5
CNCC(C)PO -> CNCC(C)=P.O | 67.2 ± 0.5 | 29.9 ± 0.5
CNCC(C)PO -> CCCNC.O=P | 73.7 ± 0.5 | 28.1 ± 0.5
CNCC(C)PO -> CNCCCPO | 93.7 ± 0.5 | 2.9 ± 0.5
C=C1OC1CO.C=CCC1CO1 -> OC[C@@H]1O[C@@H]1CC/C=C/[C@H]1CO1 | 40.4 ± 0.5 | -31.4 ± 0.5
C=C1OC1CO.C=CCC1CO1 -> C=C1O[C@@H]1COCCC[C@@H]1CO1 | 58.1 ± 0.5 | -15.7 ± 0.5
C=C(C)/C(C#N)=C(/O)F -> C=C(C)C(=C=N)C(=O)F | 39.1 ± 0.7 | 2.2 ± 0.6
C=C(C)/C(C#N)=C(/O)F -> C=C(C)C(=C=O)C#N.F | 55.7 ± 0.6 | 10.7 ± 0.6
C=C(C)/C(C#N)=C(/O)F -> C=C(C)C(C#N)C(=O)F | 59.5 ± 0.6 | -11.2 ± 0.6
C=C(C)/C(C#N)=C(/O)F -> N#CC(=C1CC1)C(O)F | 75.8 ± 2.1 | 21.1 ± 0.6
C=C(C)/C(C#N)=C(/O)F -> C=C=C.N=C=C=C(O)F | 98.9 ± 0.7 | 77.5 ± 0.6
CN1CNCS1.O=C(Cl)C1=NS1 -> C[N+]1(/C(=N\[S-])C(=O)Cl)CNCS1 | 21.2 ± 2.2 | -18.3 ± 0.9